Calculated relative energies of isomers, kcal/mol (gas phase, no zero-point energy; best shapes found; ±0.6 kcal/mol)

| isomer | energy |
|---|---|
| C=C1CC(CBr)S1 | 0.0 |
| C#CCC(S)CBr | 17.0 |
| C#CCCC(S)Br | 19.6 |

| isomer | energy |
|---|---|
| C=C1/C(=N/O)C1/P=C/C | 0.0 |
| C=C1C2=NO[C@H](C)P[C@H]12 | 2.6 |
| C=CP[C@@H]1C(=C)[C@H]1N=O | 6.8 |